Isomers, calculated energies in kcal/mol (gas phase, electronic energies; best shapes found; machine-learned potential, ±0.6 kcal/mol)

CCC1(C)CC=C(N)C1  0.0
C=C1CC(C)(C)CC1N  5.3
CC1(C)C[C@H]2N[C@@]2(C)C1  13.8
C=C(C)CC(N)C(=C)C  21.5
C#CC(N)CC(C)(C)C  37.9
C#CCC(C)(C)C[CH-][NH3+]  99.2

NC(=O)C/C=C/C/C=C/C(=O)O  0.0
NC(=O)/C=C\[C@H]1C[C@H]1CC(=O)O  6.0
N=C(O)/C=C\[C@H]1C[C@H]1CC(=O)O  17.7
N/C(O)=C/C=C1/CC1CC(=O)O  34.1